Calculated relative energies of isomers, kJ/mol (gas phase, no zero-point energy; best shapes found; ±2 kJ/mol)

| isomer | energy |
|---|---|
| CC(C)=NC(F)(F)Br | 0 |
| CC(Br)CN=C(F)F | 0 |
| CC(CF)/N=C(/F)Br | 30 |
| C=CCNC(F)(F)Br | 37 |
| CC1CN1C(F)(F)Br | 68 |
| CC1[CH-][NH+]1C(F)(F)Br | 322 |

| isomer | energy |
|---|---|
| CC#C[Si](C)(C)C(C)C | 0 |
| CC(C)=C=C(C)[SiH](C)C | 46 |
| CC#CC(C)(C)[SiH](C)C | 62 |